Computed reactions and barriers (electronic energies, gas phase; relative to separate molecules; products apart, ions in contact; closed-shell steps only; from a machine-learned potential)

NCSCS/C(N=[O:4])=[CH:1]/[CH:2]=[S:3]>>NCSCSC1=N[O:4][C@H:2]2[C@@H:1]1[S:3]2
formed C1–S3, C2–O4
activation energy 14.6 ± 0.8 kcal/mol, energy change -30.8 ± 0.8 kcal/mol

NCSCS/C(=C/[CH:1]=S)N=[O:2]>>NCSCS/C(C=[C:1]=S)=N/[OH:2]
broken C1–H3; formed O2–H3
activation energy 21.2 ± 0.8 kcal/mol, energy change -19.9 ± 0.8 kcal/mol

NCS[CH2:1]S/C(=C/C=S)N=[O:2]>>NC/[S+]=[CH:1]/SC(/C=C/[S-])=N\[OH:2]
broken C1–H3; formed O2–H3
activation energy 31.6 ± 2.1 kcal/mol, energy change 24.3 ± 0.8 kcal/mol

O=N/C(=C\C=S)SC[S:3][CH2:2][NH2:1]>>O=N/C(=C\C=S)SC[SH:3].[NH:1]=[CH2:2]
broken N1–H4, C2–S3; formed S3–H4
activation energy 46.2 ± 0.8 kcal/mol, energy change 23.2 ± 0.8 kcal/mol

NCSCS/C(N=O)=[CH:1]/C=[S:2]>>NCSCSC(N=O)=[C:1]=C[SH:2]
broken C1–H3; formed S2–H3
activation energy 55.5 ± 0.8 kcal/mol, energy change 12.2 ± 0.8 kcal/mol

CS[C:1](CP(C)C)=[O:2].[ClH:3]>>CS[C:1](CP(C)C)([OH:2])[Cl:3]
broken Cl3–H4; formed C1–Cl3, O2–H4
activation energy 22.7 ± 0.6 kcal/mol, energy change 4.6 ± 0.6 kcal/mol

CP(C)C[C:1](=O)[S:2]C.[ClH:3]>>CP(C)C[C:1](=O)[Cl:3].C[SH:2]
broken C1–S2, Cl3–H4; formed C1–Cl3, S2–H4
activation energy 27.6 ± 0.6 kcal/mol, energy change 7.5 ± 0.6 kcal/mol

O=N[CH2:1]C#CP.[C](N=[CH2:2])C1=CC1>>C(#[N+][CH3:2])C1=CC1.[O-]/N=[CH:1]/C#CP
broken C1–H3; formed H3–C2
activation energy 17.0 ± 0.9 kcal/mol, energy change -12.9 ± 0.9 kcal/mol

O=NC[C:1]#C[PH2:2].[C](C1=CC1)[N:4]=[CH2:3]>>O=NC[C:1](=C=[PH:2])[CH2:3][NH:4][C]C1=CC1
broken P2–H5; formed C1–C3, H5–N4
activation energy 43.9 ± 0.9 kcal/mol, energy change -24.0 ± 0.9 kcal/mol

C/[CH:1]=C1/N2[CH:2]1[O:3]2.CC(NS)[C:4]#[N:5]>>C[C@H](NS)[C:4]1=[N:5][C@@H:1](C)C2=[CH:2]N2[O:3]1
broken C2–O3; formed C1–N5, O3–C4
activation energy 55.2 ± 0.8 kcal/mol, energy change -25.0 ± 0.8 kcal/mol